Computed reactant, transition state and product (electronic energies, gas phase; ±3 kJ/mol)

CCC1=C(O)C=COC1C → C/C=C(CC)\C(O)=C/C=O (ring opening)

Reactant (Å):
C -2.3 1.0 -0.8
C -0.9 0.7 -1.3
C -0.0 0.3 -0.2
C 0.8 1.0 0.6
O 0.9 2.4 0.4
C 1.5 0.5 1.7
C 1.1 -0.7 2.1
O 0.2 -1.5 1.5
C -0.0 -1.2 0.1
C 1.0 -1.9 -0.7
H -2.8 0.2 -0.4
H -3.0 1.3 -1.7
H -2.3 1.8 -0.1
H -0.9 -0.0 -2.1
H -0.5 1.6 -1.8
H 0.4 2.7 -0.4
H 2.2 1.1 2.2
H 1.5 -1.2 3.0
H -1.0 -1.6 -0.1
H 0.9 -1.8 -1.8
H 2.0 -1.6 -0.4
H 1.0 -3.0 -0.5

Transition state (Å), 99 kJ/mol above it:
C -2.3 1.1 -0.2
C -1.2 0.8 -1.2
C 0.0 0.2 -0.6
C 0.9 0.9 0.2
O 1.1 2.3 0.1
C 1.4 0.4 1.4
C 0.7 -0.7 2.0
O 0.1 -1.6 1.4
C 0.1 -1.2 -0.5
C 1.4 -2.0 -0.7
H -2.6 0.1 0.3
H -3.2 1.5 -0.6
H -1.9 1.7 0.6
H -1.6 0.2 -2.0
H -0.9 1.8 -1.7
H 0.7 2.5 -0.8
H 1.9 1.0 2.1
H 0.8 -0.8 3.1
H -0.7 -1.7 -0.9
H 1.6 -2.1 -1.8
H 2.3 -1.4 -0.3
H 1.4 -2.9 -0.3

Product (Å), at 19 kJ/mol:
C -2.3 1.0 0.2
C -1.4 0.8 -1.0
C -0.1 0.1 -0.7
C 0.8 0.9 0.2
O 1.3 2.1 -0.2
C 1.1 0.5 1.5
C 0.7 -0.7 2.2
O -0.0 -1.6 1.8
C 0.2 -1.1 -1.2
C 1.5 -1.9 -0.9
H -2.5 0.0 0.6
H -3.2 1.5 -0.1
H -1.8 1.6 0.9
H -1.9 0.2 -1.8
H -1.2 1.8 -1.5
H 1.0 2.1 -1.1
H 1.8 1.2 2.0
H 1.0 -0.7 3.3
H -0.5 -1.5 -1.9
H 1.9 -2.2 -1.8
H 2.2 -1.3 -0.3
H 1.2 -2.7 -0.3

Bond lengths, start to saddle to product (Å; atoms in order): O8–C9 1.44, 1.97, 3.06


CCC1=C=C(F)C(=N)CO1 → N=C1COC2(C=C1F)CC2

Reactant (Å):
C -0.8 -1.2 2.4
C -1.0 -1.4 0.9
C -0.6 -0.2 0.1
C -0.4 1.1 0.6
C 0.5 1.8 -0.1
F 0.6 3.2 0.1
C 1.2 1.2 -1.2
N 2.4 1.5 -1.6
C 0.2 0.4 -2.0
O -0.7 -0.4 -1.2
H 0.2 -0.8 2.7
H -1.5 -0.4 2.8
H -1.1 -2.1 3.0
H -0.3 -2.2 0.6
H -2.0 -1.7 0.7
H 2.6 1.0 -2.4
H -0.4 1.0 -2.6
H 0.7 -0.3 -2.6

Transition state (Å), 137 kJ/mol above it:
C -0.7 -1.1 2.2
C -1.2 -1.6 0.9
C -0.8 -0.4 0.0
C -0.5 0.7 0.7
C 0.4 1.6 0.2
F 0.6 2.9 0.7
C 1.1 1.3 -1.1
N 2.1 2.0 -1.5
C 0.4 0.3 -1.9
O -0.5 -0.6 -1.3
H 0.3 -1.5 2.5
H -0.6 0.3 1.9
H -1.5 -1.1 3.1
H -0.7 -2.5 0.5
H -2.3 -1.7 0.8
H 2.4 1.6 -2.4
H -0.1 0.8 -2.7
H 1.1 -0.4 -2.4

Product (Å), at -129 kJ/mol:
C -0.7 -1.7 1.5
C -1.6 -1.3 0.4
C -0.3 -0.6 0.6
C -0.4 0.8 1.0
C 0.3 1.7 0.3
F 0.4 3.0 0.7
C 1.1 1.4 -0.9
N 1.8 2.3 -1.5
C 0.8 -0.0 -1.4
O 0.7 -0.9 -0.3
H -0.1 -2.6 1.5
H -1.0 1.1 1.9
H -1.0 -1.4 2.5
H -1.6 -2.0 -0.5
H -2.6 -0.8 0.6
H 2.2 1.9 -2.3
H -0.1 -0.1 -1.9
H 1.6 -0.4 -2.0

Bond lengths, start to saddle to product (Å; atoms in order): C1–H12 1.09, 1.48, 2.81; C1–C3 2.51, 2.34, 1.49; C4–H12 2.86, 1.28, 1.08


O=C(O)C[C@@H]1C=CCC[C@@H]1S → O.O=C1C[C@@H]2C=CCC[C@@H]2S1 (loss of water)

Reactant (Å):
C -2.3 -0.0 -0.8
C -1.1 0.2 -1.3
C 0.2 -0.2 -0.7
C 0.0 -0.4 0.9
C -1.2 -1.3 1.1
C -2.5 -0.7 0.6
C 1.3 0.9 -1.0
C 2.6 0.5 -0.4
O 3.0 -0.6 -0.2
O 3.4 1.6 -0.2
S -0.3 1.1 1.8
H -3.2 0.3 -1.3
H -1.0 0.6 -2.3
H 0.6 -1.1 -1.1
H 0.9 -0.9 1.3
H -1.0 -2.2 0.5
H -1.3 -1.6 2.1
H -3.2 -1.4 0.5
H -2.8 0.1 1.3
H 1.4 1.0 -2.1
H 1.0 1.9 -0.6
H 4.3 1.3 0.1
H 1.0 1.5 1.9

Transition state (Å), 236 kJ/mol above it:
C -2.2 0.0 -0.8
C -1.1 0.0 -1.4
C 0.2 -0.5 -0.8
C 0.1 -0.8 0.7
C -1.2 -1.4 1.0
C -2.4 -0.5 0.6
C 1.3 0.6 -1.1
C 2.4 0.6 -0.1
O 3.3 -0.1 0.2
O 2.5 2.2 0.5
S 0.5 0.7 1.7
H -3.1 0.4 -1.3
H -1.0 0.4 -2.5
H 0.6 -1.4 -1.3
H 0.9 -1.5 0.9
H -1.3 -2.3 0.4
H -1.2 -1.6 2.1
H -3.3 -1.0 0.7
H -2.4 0.4 1.3
H 1.8 0.5 -2.1
H 0.8 1.6 -1.1
H 3.2 2.2 1.1
H 1.6 2.0 1.0

Product (Å), at 4 kJ/mol:
C -1.9 0.2 -0.5
C -0.9 0.0 -1.2
C 0.3 -0.9 -0.9
C 0.2 -1.5 0.5
C -1.2 -1.8 0.9
C -2.1 -0.5 0.8
C 1.6 -0.2 -1.1
C 1.9 0.5 0.2
O 2.6 1.5 0.4
O 1.8 4.3 0.3
S 1.0 -0.2 1.6
H -2.7 0.9 -0.7
H -0.8 0.6 -2.2
H 0.2 -1.8 -1.6
H 0.8 -2.4 0.6
H -1.6 -2.5 0.2
H -1.3 -2.2 1.9
H -3.2 -0.8 0.9
H -1.9 0.1 1.7
H 2.4 -1.0 -1.2
H 1.7 0.5 -1.9
H 2.2 3.5 0.3
H 1.2 4.4 1.0

Changing bonds at start, saddle and product (Å; atoms numbered as listed): C8–O10 1.35, 1.70, 3.81; S11–H23 1.34, 1.88, 4.62; C8–S11 3.71, 2.61, 1.77; O10–H23 3.20, 1.06, 0.96